[1,2] hydrogen shift, calculated (gas phase, electronic energies; closed-shell steps only; machine-learned potential, ±2 kJ/mol)

(barrier; kJ/mol)
NN1C[C@@H]2OC[C@H](O1)N2O → NN1CC2OCC(O1)[NH+]2[O-]: 210
C=C1NC1CCC → C=C1[NH2+][C-]1CCC: 256
NC1CCS/C1=C\O → N[C@@H]1CCS[C@H]1[C]O: 268
N#CC(=O)C1=NCCN1 → N#C/C([O-])=C1/NCC=[NH+]1: 285
[O-][N+]#C[SiH3] → O=NC=[SiH2]: 316
CCC1=NOCCO1 → CCC1=N[OH+][CH-]CO1: 383